Lowest calculated barriers found (gas phase, no zero-point energy; reactants and products apart; closed-shell steps only; machine-learned potential)

Reactions of C=CC(O)N(C)CCl

| product | barrier (kcal/mol) | reaction energy (kcal/mol) | kind |
|---|---|---|---|
| C=CC=O.CNCCl | 45.2 ± 0.6 | 12.2 ± 0.6 |  |
| C=C=CN(C)CCl.O | 67.5 ± 0.6 | 27.2 ± 0.6 | loss of water |
| C=[C-]C(O)[NH+](C)CCl | 73.9 ± 0.6 | 68.2 ± 0.6 | [1,3] hydrogen shift |
| C[C@@H]1O[C@H]1N(C)CCl | 76.2 ± 0.6 | 9.9 ± 0.6 |  |


Reactions of CC1=C(F)S1.CC1OC(=O)S1

| product | barrier (kcal/mol) | reaction energy (kcal/mol) | kind |
|---|---|---|---|
| CC1=C(F)O[C@@]2(O[C@H](C)S2)S1 | 18.0 ± 0.8 | -38.5 ± 0.8 |  |


Reactions of C=CC(Cl)PO.OC1=NCC1Br

| product | barrier (kcal/mol) | reaction energy (kcal/mol) | kind |
|---|---|---|---|
| OP[C@@H](Cl)CC[C@]1(O)N=C[C@@H]1Br | 37.0 ± 0.9 | -18.6 ± 0.8 | addition |
| OPC(Cl)CCN1CC(Br)=C1O | 40.6 ± 0.8 | -6.6 ± 0.8 | addition |
| C[C@@H]([C@@H](Cl)PO)[C@@]1(O)N=C[C@H]1Br | 40.7 ± 0.9 | -17.2 ± 0.8 | addition |
| C[C@@H]([C@H](Cl)PO)[C@@]1(O)N=C[C@@H]1Br | 41.6 ± 0.9 | -18.3 ± 0.8 | addition |
| C[C@@H]([C@@H](Cl)PO)[C@]1(O)N=C[C@H]1Br | 44.0 ± 0.9 | -19.8 ± 0.8 | addition |
| C[C@@H](OC1=NC[C@@H]1Br)[C@H](Cl)PO | 46.7 ± 0.8 | -18.6 ± 0.8 | addition |


Reactions of [BH3-]O[P+](OC)(OC)OC

| product | barrier (kcal/mol) | reaction energy (kcal/mol) | kind |
|---|---|---|---|
| BO[PH](OC)(OC)OC | 27.6 ± 0.6 | 15.8 ± 0.6 | [1,3] hydrogen shift |
| BOP(OC)OC.CO | 76.1 ± 0.6 | 21.8 ± 0.6 | loss of methanol |
| [BH3-][OH+]P1(OC)(OC)CO1 | 77.0 ± 0.6 | 53.8 ± 0.6 |  |
| C=O.[BH3-]O[PH+](OC)OC | 105.3 ± 0.6 | 48.8 ± 0.6 | loss of formaldehyde |


Reactions of C=N/C(=C\O)C(C)N

| product | barrier (kcal/mol) | reaction energy (kcal/mol) | kind |
|---|---|---|---|
| C/N=C(\C=O)C(C)N | 35.2 ± 0.6 | -0.8 ± 0.6 | [1,5] hydrogen shift |
| C.C=N/C(C=N)=C\O | 79.2 ± 2.1 | 15.1 ± 0.6 | loss of methane |
| C=N[C@@]1(CO)C[C@@H]1N | 80.6 ± 2.1 | 14.7 ± 0.6 |  |


Reactions of COC(C=N)C(N)=C(C)C

| product | barrier (kcal/mol) | reaction energy (kcal/mol) | kind |
|---|---|---|---|
| C#N.CO/C=C(\N)C(C)C | 37.3 ± 0.7 | 8.7 ± 0.7 | loss of hydrogen cyanide |
| C=O.CC(C)/C(N)=C/C=N | 44.7 ± 0.7 | -0.9 ± 0.7 | loss of formaldehyde |


Reactions of CC1C=C2C=NC2=C1

| product | barrier (kcal/mol) | reaction energy (kcal/mol) | kind |
|---|---|---|---|
| CC1C=C=CN=C=C1 | 35.8 ± 0.6 | 19.0 ± 0.6 | ring opening |
| CC1=CC2=NC=C2C1 | 41.4 ± 0.6 | 19.4 ± 0.6 | [1,7] hydrogen shift |
| CC1=CC2=C(C1)N=C2 | 43.6 ± 0.6 | 20.4 ± 0.6 | [1,5] hydrogen shift |
| CC1C=CC2=NC=C21 | 57.9 ± 0.6 | 22.6 ± 0.6 | [1,7] shift of a group |
| CC1C=CC2=C1N=C2 | 61.7 ± 0.6 | 23.1 ± 0.6 | [1,5] shift of a group |


Reactions of NC1=C(F)CSC1=S

| product | barrier (kcal/mol) | reaction energy (kcal/mol) | kind |
|---|---|---|---|
| NC1=C([S-])[S+]=CC1F | 59.6 ± 0.6 | 43.0 ± 2.1 | [1,2] hydrogen shift |
| N=C1[C@]2(F)CS[C@]12S | 60.6 ± 0.6 | 59.9 ± 0.6 |  |
| Nc1c(F)c[sH+]c1[S-] | 64.1 ± 0.6 | 46.9 ± 0.6 | [1,2] hydrogen shift |
| N[C@@]12[C]SC[C@]1(F)S2 | 75.7 ± 2.1 | 57.2 ± 0.6 |  |
| Nc1c(F)csc1S | 79.5 ± 0.6 | 1.0 ± 0.6 | [1,5] hydrogen shift |


Reactions of CC1CSC=C/C1=C\O

| product | barrier (kcal/mol) | reaction energy (kcal/mol) | kind |
|---|---|---|---|
| CC1C[S+]=CC/C1=C\[O-] | 53.5 ± 2.1 | 47.4 ± 2.1 | [1,4] hydrogen shift |
| CC1CSCC=C1C=O | 66.8 ± 0.6 | -5.6 ± 0.6 | [1,5] hydrogen shift |
| C=CC.OC=C=CC=S | 79.6 ± 0.7 | 61.9 ± 0.6 | retro-[4+2] cycloaddition |
| C[C@@H]1CS[C@@H]2C=C1[C@H]2O | 83.9 ± 0.7 | 53.4 ± 0.7 | ring closure (ring of 4) |


Reactions of C#Cc1cc([SiH3])c[nH]1

| product | barrier (kcal/mol) | reaction energy (kcal/mol) | kind |
|---|---|---|---|
| C#CC1=NCC([SiH3])=C1 | 50.9 ± 0.6 | 16.9 ± 0.6 | [1,5] hydrogen shift |
| C#CC1C=C([SiH3])C=N1 | 54.0 ± 0.6 | 22.8 ± 0.6 | [1,5] hydrogen shift |


Reactions of CC1CSC(=O)CN1O

| product | barrier (kcal/mol) | reaction energy (kcal/mol) | kind |
|---|---|---|---|
| CC1CSC(=O)C=N1.O | 53.6 ± 0.6 | -23.0 ± 0.7 | loss of water |
| C=NC(C)CSC(=O)O | 56.2 ± 0.6 | -30.9 ± 0.6 |  |
| CC(CS)N1CC(=O)O1 | 57.9 ± 0.6 | 10.0 ± 0.7 |  |
| CC1=NCC(=O)SC1.O | 59.6 ± 0.6 | -27.2 ± 0.6 | loss of water |
| CC1CSC(O)=CN1O | 68.4 ± 0.6 | 15.5 ± 0.6 | [1,3] hydrogen shift |
| CC(CS)N(O)C=C=O | 70.0 ± 0.6 | 35.3 ± 0.6 |  |
| CC(C=S)N(O)CC=O | 77.6 ± 0.7 | 29.6 ± 0.6 |  |
| CCCSC(=O)CN=O | 107.2 ± 0.6 | 19.6 ± 0.6 |  |


Reactions of C=NN/C(Cl)=C(\C)BN

| product | barrier (kcal/mol) | reaction energy (kcal/mol) | kind |
|---|---|---|---|
| C=NN=C=C(C)BN.Cl | 30.7 ± 0.6 | 18.1 ± 0.6 | loss of hydrogen chloride |
| C#N.CC(BN)C(=N)Cl | 30.8 ± 0.6 | -20.6 ± 0.6 | loss of hydrogen cyanide |
| C=N/N=C(\Cl)C(C)BN | 62.7 ± 0.6 | -7.6 ± 0.6 | [1,3] hydrogen shift |
| C/N=N/C(Cl)=C(\C)BN | 66.3 ± 0.6 | -0.7 ± 0.6 | [1,3] hydrogen shift |